Calculated reactions, lowest barriers found (gas phase, electronic energies; products apart; closed-shell steps only)

Reactant: OCC(CO)c1cccs1
Product: C=O.OC/C=C1\CC=CS1
Barrier: 55.3 ± 0.7 kcal/mol
Reaction energy: 40.7 ± 0.7 kcal/mol

Reactant: OCC(CO)c1cccs1
Product: C=O.OC/C=C1/C=CCS1
Barrier: 78.8 ± 0.7 kcal/mol
Reaction energy: 35.4 ± 0.7 kcal/mol

Reactant: OCC(CO)c1cccs1
Product: C=O.OC/C=C1\C=CCS1
Barrier: 78.8 ± 0.7 kcal/mol
Reaction energy: 36.8 ± 0.7 kcal/mol

Reactant: OCC(CO)c1cccs1
Product: OC[C@H]1CO[C@@H]2C=CS[C@@H]12
Barrier: 81.7 ± 2.1 kcal/mol
Reaction energy: 25.4 ± 0.7 kcal/mol

Reactant: OCC(CO)c1cccs1
Product: OC[C@H]1[C@@H](O)[C@@]12C=CCS2
Barrier: 88.9 ± 0.7 kcal/mol
Reaction energy: 29.3 ± 0.7 kcal/mol

Reactant: OCC(CO)c1cccs1
Product: C=O.OCCc1cccs1
Barrier: 95.4 ± 0.7 kcal/mol
Reaction energy: 19.4 ± 0.7 kcal/mol